[R]CC(F)c1ccncc1 (loss of hydrogen fluoride): computed barriers for 5 substituents R (electronic energies, gas phase; products apart; closed-shell steps only; lowest routes found; from a machine-learned potential, ±0.8 kcal/mol)

R = vinyl: C=CCC(F)c1ccncc1 → C=C/C=C/c1ccncc1.F

| R | barrier (kcal/mol) | reaction energy (kcal/mol) |
|---|---|---|
| acetyl | 57.7 | +9.6 |
| vinyl | 59.2 | +6.0 |
| ethyl | 61.4 | +10.9 |
| H | 61.5 | +13.4 |
| fluoromethyl | 61.7 | +12.6 |